Calculated reactions (gas phase, electronic energies)

# OC1NOC=C=C1CBr

| product | barrier (kcal/mol) |
|---|---|
| N=CO.O=CC#CCBr | 13.4 ± 0.7 |
| O=CNOCC#CCBr | 40.2 ± 0.7 |
| O=CNOC=C=CCBr | 50.7 ± 0.7 |

# CNSC(N)(Br)C#N

| product | barrier (kcal/mol) |
|---|---|
| Br.CNSC(=N)C#N | 23.7 ± 0.6 |
| CNSC(=N)C(=N)Br | 38.0 ± 0.6 |

# S[C@@]12C[C@@H](B[C@H]1Cl)C2

| product | barrier (kcal/mol) |
|---|---|
| S[C@@]12CB[C@@H](C1)[C@H]2Cl | 32.6 ± 0.6 |
| S[C@]12CB[C@H](C1)[C@H]2Cl | 35.8 ± 0.6 |
| B[C@@H](Cl)[C@@]1(S)C=CC1 | 37.0 ± 0.6 |
| C=CBC/C(S)=C/Cl | 54.8 ± 0.6 |
| C=CBC(Cl)C(=C)S | 60.1 ± 2.1 |
| C[C@H]1B[C@@H](Cl)C(=S)C1 | 67.4 ± 0.6 |
| SC1=CC(BCCl)C1 | 71.1 ± 2.1 |
| S=C1CC(BCCl)C1 | 73.5 ± 0.6 |

# CC[C@]1([C@@H](O)F)CO1

| product | barrier (kcal/mol) |
|---|---|
| CCC(F)(C=O)CO | 44.9 ± 0.6 |
| CCC1(C=O)CO1.F | 45.6 ± 0.6 |
| CC[C@H](C=O)[C@@H](O)F | 58.8 ± 2.1 |
| C/C=C(/CO)C(O)F | 61.0 ± 0.6 |
| C/C=C(\CO)C(O)F | 66.2 ± 0.6 |
| CC/C(CO)=C(/O)F | 71.8 ± 0.6 |
| CCC1CO1.O=CF | 78.3 ± 0.6 |